Isomers, calculated energies in kJ/mol (electronic energies, gas phase; best shapes found; from a machine-learned potential, ±2 kJ/mol)

| isomer | energy |
|---|---|
| C/C(=C\C(=S)Cl)ON | 0 |
| C/C(=C/C(=S)Cl)ON | 12 |
| CC1(ON)C=C(Cl)S1 | 44 |

---

| isomer | energy |
|---|---|
| C#CCC(O)CC(=O)CCC=O | 0 |
| C#CCC(O)CC(=O)/C=C/CO | 59 |
| C=C1C[C@H](CC(=O)C[C@@H]2CO2)O1 | 75 |
| C#CC[C@@H](O)CC(=O)C[C@@H]1CO1 | 100 |
| O[C@@H]1C=C=CO[C@@H](C[C@@H]2CO2)C1 | 188 |